[1,3] hydrogen shift, calculated barrier and reaction energy (gas phase, no zero-point energy; closed-shell steps only)

(barrier, reaction energy; kcal/mol)
C[BH-](C)N(C)C#[NH+] → CB(C)N(C)C=N: 14 ± 1, -46 ± 1
C/C=N/C(S)NO → C/C=N/C([S-])[NH2+]O: 26 ± 1, +10 ± 1
COC(C)(S)NCCCF → COC(C)([S-])[NH2+]CCCF: 30 ± 1, +16 ± 1
C=C=C(O)NCN → C=C=C([O-])[NH2+]CN: 38 ± 1, +21 ± 1
C/C=C\NC=C=C=O → C/C=C\N=C\C=C=O: 41 ± 1, -9 ± 1
O=CC(S)=C=CS → O=C/C(S)=C/C=S: 43 ± 1, -18 ± 1
C/C(F)=C(\Br)C(N)=O → C/C(F)=C(\Br)C(=N)O: 46 ± 1, +13 ± 1
CC(C)NC(=O)CSN → CC(C)/N=C(/O)CSN: 48 ± 1, +15 ± 1
C[C@](Br)(C(N)=O)[C@@H](F)S → C[C@](Br)(C(=N)O)[C@@H](F)S: 50 ± 1, +14 ± 1
COC1(N)CC(=S)O/C1=N\O → COC1([NH3+])C=C([S-])O/C1=N\O: 53 ± 1, +31 ± 1
COC[C@H](C)[C@@H](C)N=S → COCC(C)/C(C)=N/S: 55 ± 2, -21 ± 2
CC1=CNC[Si](C)(Br)CC1=O → CC1=CNC[Si](C)(Br)C=C1O: 58 ± 1, +11 ± 1
CCC(=S)P1CNCN1 → C/C=C(\S)P1CNCN1: 60 ± 1, +2 ± 1
CC(C=O)P(C)O → C/C(=C/O)P(C)O: 63 ± 1, +5 ± 1
CCC(F)(Cl)C(O)=C(C)C → CCC(F)(Cl)C(=O)C(C)C: 64 ± 1, -11 ± 1
CC/C(F)=C(\C)N(C)C → [CH2-]/C(=C(/F)CC)[NH+](C)C: 64 ± 1, +54 ± 1
C[C@H]1C=C(N)C[C@](C)(F)C1=S → C[C@H]1CC(=N)C[C@](C)(F)C1=S: 65 ± 1, -2 ± 1
C/C=C(/N)COCO → CCC(=N)COCO: 68 ± 1, -3 ± 1
CC[C@H]1[C@@H]2CN=C(C)[C@H]12 → C=C1NC[C@H]2[C@H](CC)[C@@H]12: 69 ± 1, +7 ± 1
C=CC(C=O)C(=N)COC → C=C/C(=C/O)C(=N)COC: 70 ± 1, -7 ± 1
C=C(O)C(=O)C(C)CC → CCC(C)C(=O)C(C)=O: 70 ± 1, -5 ± 1
C=CC(C)/C=C/C(C)=O → C=CC(C)C=C=C(C)O: 71 ± 1, +26 ± 1
CCC(=O)C1=CCCSC1 → C/C=C(\O)C1=CCCSC1: 71 ± 1, +11 ± 1
C=CNC(=C)C(N)CF → C=C/N=C(/C)C(N)CF: 74 ± 1, +4 ± 1
C=C=C(O)F → C#CC(O)F: 82 ± 1, -4 ± 1